Loss of ethanol, calculated (gas phase, electronic energies; products apart; closed-shell steps only; ±3 kJ/mol)

(barrier, reaction energy; kJ/mol)
CCO[C@]1(C)N[C@@]1(C)O>>CC1=NC1(C)O.CCO  254  92
BC(C)(C)C(OCC)PC>>BC(C)(C)/C=P/C.CCO  221  73
CCON(O)C(F)COC>>CCO.COCC(F)N=O  191  1
CCO[C@]1(C)N[C@@]1(C)O>>C=C1NC1(C)O.CCO  335  128